Computed reactions and their energies (electronic energies, gas phase; reactants and products apart; ±0.6 kcal/mol)

**Fn1cccc1.S=C1CCC1**

| product | reaction energy (kcal/mol) |
|---|---|
| FN1C=CC(SC2=CCC2)C1 | -5.5 |
| FN1C=CCC1SC1=CCC1 | -4.8 |
| FC1(SC2C=CC=N2)CCC1 | -61.0 |
| FN1CC=CC1C1CC(=S)C1 | -12.7 |


**B/C(O)=C\C(=C)O**

| product | reaction energy (kcal/mol) |
|---|---|
| C=C1C=C(O)[BH2-][OH+]1 | -11.3 |
| BC(=O)CC(=C)O | 0.3 |


**N#CSSCCCO**

| product | reaction energy (kcal/mol) |
|---|---|
| N=C=S.OCCC=S | 17.6 |
| C=CCO.N#CSS | 28.2 |
| C=CCSSC#N.O | 12.3 |
| C=O.CCSSC#N | 18.9 |